[1,5] shift of a group, calculated (gas phase, electronic energies; closed-shell steps only; from a machine-learned potential)

(barrier, reaction energy; kcal/mol)
CCC1=CC=CC1(C)C → CCC1(C)C=CC=C1C: 44 ± 1, 0 ± 1
N#C/C=C(/N)NP → N=C(N)C=C=NP: 63 ± 1, +21 ± 1
CCC1=CC=CC1(C)C → CCC1=C(C)C(C)C=C1: 45 ± 1, -1 ± 1
C=C/C(C)=N\C(O)O → CC(=C/CO)/N=C/O: 43 ± 1, 0 ± 1
CC1C=c2oc(=O)[nH]c2=N1 → CC1C=Nc2[nH]c(=O)oc21: 51 ± 1, +15 ± 1
N=C1N=NC[SiH]1N → C=N/N=C1/N[SiH]1N: 51 ± 1, +8 ± 1
CC1=C2CC2(C)CC(ON)=N1 → CC1=NC(C)(ON)CC2=C1C2: 82 ± 1, +24 ± 1
C=C(C)/C(Cl)=N\CC → C=N/C(Cl)=C(/C)CC: 70 ± 1, -1 ± 1
CC1=C2CC2(C)CC(ON)=N1 → C=C1C(C)=N[C@@]2(ON)C[C@@]12C: 27 ± 2, -13 ± 1
CC1=C(CBr)C(C#N)=NC1O → CC1(O)C=NC(C#N)=C1CBr: 43 ± 1, +5 ± 1
CC1C=c2oc(=O)[nH]c2=N1 → Cn1ccc2oc(=O)[nH]c21: 63 ± 1, +10 ± 1
C=C(C)/N=N/C[SiH3] → C=N/N=C(/C)C[SiH3]: 53 ± 1, -9 ± 1